Calculated reactions (gas phase, electronic energies; relative to separate molecules; closed-shell steps only)

{
 "reactant": "Cc1ccn(N)c1N=O",
 "reactions_kj_mol": [
  {
   "product": "CC1=CC(N)N=C1N=O",
   "barrier": 236,
   "error": 3,
   "type": "[1,5] shift of a group"
  },
  {
   "product": "CC1=C[C]N(N)/C1=N\\O",
   "barrier": 304,
   "error": 3
  },
  {
   "product": "NN1C=C[C@@H]2C[C@@]21N=O",
   "barrier": 308,
   "error": 9
  },
  {
   "product": "CC1=CCN2NON=C12",
   "barrier": 374,
   "error": 3
  }
 ]
}
{
 "reactant": "C=C[C@@](C)(N)[C@H](Cl)N=C",
 "reactions_kj_mol": [
  {
   "product": "C/C(N)=C/CC/N=C\\Cl",
   "barrier": 123,
   "error": 3,
   "type": "[3,3] sigmatropic shift"
  },
  {
   "product": "C/N=C\\Cl.C=CC(=C)N",
   "barrier": 217,
   "error": 3
  },
  {
   "product": "C/N=C/Cl.C=CC(C)=N",
   "barrier": 217,
   "error": 3
  },
  {
   "product": "C=C[C@@]1(C)NCN[C@H]1Cl",
   "barrier": 233,
   "error": 3
  },
  {
   "product": "C=[C-][C@@](C)([NH3+])[C@H](Cl)N=C",
   "barrier": 304,
   "error": 3,
   "type": "[1,3] hydrogen shift"
  },
  {
   "product": "C=CC(=N)/C=N\\CC.Cl",
   "barrier": 320,
   "error": 3,
   "type": "loss of hydrogen chloride"
  },
  {
   "product": "CC1(N)CCCN=C1Cl",
   "barrier": 347,
   "error": 9
  }
 ]
}
{
 "reactant": "CCC(C)(CN)CNC",
 "reactions_kj_mol": [
  {
   "product": "C=N.CCC(C)CNC",
   "barrier": 431,
   "error": 3
  },
  {
   "product": "C=NC.CCC(C)CN",
   "barrier": 432,
   "error": 3
  }
 ]
}
{
 "reactant": "Cl[C+]1C=CC2(C=C1)CC2",
 "reactions_kj_mol": [
  {
   "product": "C[CH+]c1ccc(Cl)cc1",
   "barrier": 148,
   "error": 3
  }
 ]
}
{
 "reactant": "C/N=C1\\CO[C@@H](C)S[C@H]1SC",
 "reactions_kj_mol": [
  {
   "product": "CN/C(=C/SC)COC(C)=S",
   "barrier": 210,
   "error": 3
  },
  {
   "product": "CNC1=C(SC)SC(C)OC1",
   "barrier": 261,
   "error": 3,
   "type": "[1,3] hydrogen shift"
  },
  {
   "product": "C=CSC(SC)/C(CO)=N/C",
   "barrier": 284,
   "error": 3
  },
  {
   "product": "CN[C@@]12CO[C@@H](C1)S[C@H]2SC",
   "barrier": 375,
   "error": 3
  }
 ]
}
{
 "reactant": "CC/C=N/CN.O=C1CC=C1Br",
 "reactions_kj_mol": [
  {
   "product": "CC[C@@H](/N=C/N)[C@@]1(Br)CCC1=O",
   "barrier": 89,
   "error": 4,
   "type": "addition"
  },
  {
   "product": "CC[C@@H](/N=C/N)[C@]1(Br)CCC1=O",
   "barrier": 97,
   "error": 4,
   "type": "addition"
  },
  {
   "product": "C/C=C/N(CN)C1(O)CC=C1Br",
   "barrier": 112,
   "error": 4,
   "type": "addition"
  },
  {
   "product": "CC[C@@H](NCN)[C@@]1(Br)C=CC1=O",
   "barrier": 144,
   "error": 4,
   "type": "addition"
  },
  {
   "product": "CC[C@@H]1OC2=C(Br)[C@H](C2)N1CN",
   "barrier": 188,
   "error": 4,
   "type": "[4+2] cycloaddition"
  }
 ]
}
{
 "reactant": "C=C1CP1S.OC(Cl)(Cl)Br",
 "reactions_kj_mol": [
  {
   "product": "C=C(C)P(S)Br.O=C(Cl)Cl",
   "barrier": 106,
   "error": 3
  }
 ]
}
{
 "reactant": "C[C@@H]1C=N[C@H]1Cl.FC(Cl)=C1CC1",
 "reactions_kj_mol": [
  {
   "product": "C[C@H]1C(Cl)=N[C@H]1[C@@](F)(Cl)C1CC1",
   "barrier": 145,
   "error": 4,
   "type": "addition"
  }
 ]
}